Computed reactions, easiest found (gas phase, electronic energies; reactants and products apart; from a machine-learned potential)

Reactant: CNB1CC1C.FCC1CSO1
Product: CNB1C[C@H](C)SC[C@H](CF)O1
Barrier: 13.5 ± 0.8 kcal/mol
Reaction energy: -108.4 ± 0.8 kcal/mol

Reactant: CNB1CC1C.FCC1CSO1
Product: CNB1C[C@H](C)[C@@]1(CF)CSO
Barrier: 57.3 ± 2.2 kcal/mol
Reaction energy: -53.0 ± 0.8 kcal/mol


Reactant: BC1CCNC1
Product: [BH3-]C1C=[NH+]CC1
Barrier: 11.2 ± 0.4 kcal/mol
Reaction energy: 8.3 ± 0.4 kcal/mol

Reactant: BC1CCNC1
Product: [BH2-]=C1CC[NH2+]C1
Barrier: 46.2 ± 0.4 kcal/mol
Reaction energy: 27.1 ± 0.5 kcal/mol

Reactant: BC1CCNC1
Product: BC1CCCN1
Barrier: 86.0 ± 0.4 kcal/mol
Reaction energy: -0.2 ± 0.4 kcal/mol


Reactant: N/C=C/OCBr
Product: N[C@H]1CO[C@H]1Br
Barrier: 44.0 ± 0.4 kcal/mol
Reaction energy: -2.1 ± 0.4 kcal/mol

Reactant: N/C=C/OCBr
Product: [NH3+]/C=[C-]/OCBr
Barrier: 63.5 ± 0.5 kcal/mol
Reaction energy: 57.5 ± 0.4 kcal/mol

Reactant: N/C=C/OCBr
Product: C=O.N/C=C/Br
Barrier: 73.2 ± 0.4 kcal/mol
Reaction energy: 12.1 ± 0.4 kcal/mol

Reactant: N/C=C/OCBr
Product: C#CN.OCBr
Barrier: 79.8 ± 0.4 kcal/mol
Reaction energy: 30.6 ± 0.4 kcal/mol


Reactant: O=CC1(SCN=S)CO1
Product: O[C@H]1SN=CS[C@@]12CO2
Barrier: 18.4 ± 2.1 kcal/mol
Reaction energy: -34.9 ± 2.1 kcal/mol

Reactant: O=CC1(SCN=S)CO1
Product: C=NSCOC(=S)C=O
Barrier: 26.1 ± 2.1 kcal/mol
Reaction energy: -31.6 ± 2.1 kcal/mol

Reactant: O=CC1(SCN=S)CO1
Product: O=C1[NH+]([S-])CSC12CO2
Barrier: 29.9 ± 2.1 kcal/mol
Reaction energy: -17.1 ± 2.1 kcal/mol

Reactant: O=CC1(SCN=S)CO1
Product: O=CC(=O)CSCN=S
Barrier: 49.1 ± 2.1 kcal/mol
Reaction energy: -23.9 ± 2.1 kcal/mol

Reactant: O=CC1(SCN=S)CO1
Product: O=CC1(S/C=N/S)CO1
Barrier: 50.5 ± 2.1 kcal/mol
Reaction energy: -19.9 ± 2.1 kcal/mol

Reactant: O=CC1(SCN=S)CO1
Product: C=NSC(=S)CO.[C-]#[O+]
Barrier: 63.5 ± 2.1 kcal/mol
Reaction energy: -40.1 ± 2.1 kcal/mol